Calculated relative energies of isomers, kcal/mol (electronic energies, gas phase; best shapes found; ±0.4 kcal/mol)

| isomer | energy |
|---|---|
| C=C1OCC[C@]1(O)[C@@H](C)Cl | 0.0 |
| C=C(OCC)C(=O)C(C)Cl | 6.0 |
| CC1=[O+][CH-]C[C@]1(O)[C@@H](C)Cl | 45.5 |

---

| isomer | energy |
|---|---|
| C=C(C)C(=N)Br | 0.0 |
| C=C(C=N)CBr | 5.7 |
| CC(=C=N)CBr | 12.8 |
| CC1(CBr)C=N1 | 28.9 |

---

| isomer | energy |
|---|---|
| O=C(O)C(=O)Cc1ccco1 | 0.0 |
| O=C1CC2(CC=CO2)OC1=O | 6.8 |
| O=C1OC1(O)Cc1ccco1 | 26.9 |
| C=C=CC(=O)CC(=O)C(=O)O | 30.3 |
| O=C(O)C(=O)C=C=C/C=C\O | 35.5 |
| O=C1C[C@H]2C=C[C@H](OC1=O)O2 | 72.5 |